Calculated reaction path (electronic energies, gas phase; ±0.3 kcal/mol)

C=C(C)C(C)OC → C=O.CC=C(C)C (loss of formaldehyde)

19
reactant, positions in Å
C 1.37 1.33 0.73
C 0.77 0.20 0.37
C 1.01 -1.10 1.08
C -0.21 0.18 -0.77
C 0.25 -0.69 -1.92
O -1.47 -0.33 -0.37
C -2.12 0.50 0.57
H 2.09 1.36 1.54
H 1.17 2.26 0.22
H 1.48 -1.83 0.41
H 1.66 -0.96 1.94
H 0.07 -1.54 1.41
H -0.34 1.21 -1.13
H 1.23 -0.38 -2.27
H 0.30 -1.73 -1.61
H -0.46 -0.63 -2.75
H -1.57 0.54 1.52
H -3.10 0.07 0.75
H -2.23 1.52 0.19

19
transition state, 48.8 kcal/mol above the reactant
C 0.60 1.25 1.05
C 0.83 0.14 0.24
C 1.16 -1.19 0.85
C 0.23 0.21 -1.02
C 0.20 -0.91 -2.00
O -1.63 0.07 -0.43
C -1.94 0.78 0.61
H 0.94 1.24 2.08
H 0.58 2.23 0.59
H 1.84 -1.76 0.22
H 1.64 -1.06 1.82
H 0.26 -1.79 0.99
H 0.09 1.20 -1.43
H 1.12 -0.92 -2.59
H 0.10 -1.87 -1.50
H -0.64 -0.79 -2.68
H -0.78 1.13 1.18
H -2.35 0.24 1.47
H -2.37 1.77 0.44

19
product, 7.4 kcal/mol relative to the reactant
C 0.48 1.41 1.40
C 0.62 0.23 0.48
C 0.73 -1.09 1.19
C 0.62 0.39 -0.85
C 0.72 -0.67 -1.90
O -2.67 -0.71 -1.30
C -2.40 0.08 -0.43
H 1.34 1.48 2.07
H 0.40 2.34 0.84
H 0.81 -1.93 0.51
H 1.60 -1.10 1.84
H -0.14 -1.26 1.82
H 0.54 1.40 -1.22
H 1.51 -0.44 -2.61
H 0.92 -1.66 -1.49
H -0.22 -0.73 -2.46
H -0.40 1.31 2.03
H -2.24 -0.24 0.62
H -2.33 1.16 -0.62

Changing bonds at start, saddle and product (Å; atoms numbered as listed): C4-O6 1.42, 1.95, 3.50; C7-H17 1.09, 1.33, 3.40; C1-H17 3.15, 1.39, 1.09